Calculated reaction path (electronic energies, gas phase; ±0.5 kcal/mol)

C/C(OC1=C[SiH2]1)=C(\O)C(=O)[SiH3] → C[C@@]1(OC2=C[SiH2]2)C(=O)[C@]1(O)[SiH3]

21
reactant, positions in Å
C -0.1 -0.0 -2.4
C -0.4 0.3 -0.9
O -0.6 -0.7 -0.0
C 0.5 -1.5 0.1
C 0.7 -2.7 0.8
Si 2.2 -2.1 -0.0
C -0.6 1.6 -0.5
O -0.5 2.6 -1.4
C -0.8 2.0 0.9
O -1.0 3.2 1.1
Si -1.0 0.7 2.4
H 0.8 -0.6 -2.4
H -0.1 0.8 -3.0
H -1.0 -0.7 -2.7
H 0.1 -3.4 1.4
H 2.7 -2.7 -1.3
H 3.3 -1.5 0.7
H -0.7 3.4 -0.8
H -1.2 1.6 3.5
H 0.3 -0.0 2.5
H -2.1 -0.2 2.2

21
transition state, 37.2 kcal/mol above the reactant
C -0.9 0.1 -2.1
C -0.4 0.3 -0.8
O -0.4 -0.9 0.0
C 0.8 -1.5 0.1
C 1.2 -2.6 0.8
Si 2.6 -1.8 -0.1
C 0.4 1.4 -0.4
O 0.9 2.3 -1.0
C -0.7 1.6 0.6
O -1.3 2.8 0.5
Si -1.2 0.6 2.1
H -0.3 -0.5 -2.7
H -1.1 1.1 -2.6
H -1.9 -0.4 -2.1
H 0.8 -3.4 1.4
H 3.1 -2.3 -1.4
H 3.6 -1.0 0.5
H -0.8 3.3 -0.1
H -1.6 1.7 3.1
H -0.1 -0.2 2.6
H -2.4 -0.2 1.8

21
product, 32.3 kcal/mol relative to the reactant
C -0.9 0.2 -2.0
C -0.4 0.2 -0.5
O -0.4 -1.0 0.1
C 0.8 -1.6 0.0
C 1.2 -2.8 0.4
Si 2.5 -1.8 -0.4
C 0.5 1.3 -0.2
O 1.6 1.9 -0.4
C -0.9 1.4 0.4
O -1.8 2.3 -0.1
Si -1.0 1.0 2.2
H -0.3 -0.4 -2.6
H -1.0 1.2 -2.4
H -1.9 -0.3 -2.0
H 0.9 -3.7 0.9
H 3.0 -2.1 -1.8
H 3.6 -1.2 0.4
H -1.5 3.2 0.0
H -1.2 2.2 2.9
H 0.1 0.2 2.7
H -2.3 0.2 2.4

Changing bonds at start, saddle and product (Å; atoms numbered as listed): O8–H18 0.97, 2.21, 3.35; C2–C9 2.50, 1.91, 1.56; O10–H18 1.96, 0.97, 0.96


C=COC(=O)CBr → O=CCC(=O)CBr ([1,3] shift of a group)

12
reactant, positions in Å
C -0.9 -0.8 -0.9
C -0.6 -1.1 0.5
O -0.8 -2.1 1.0
O -0.4 0.0 1.3
C 0.3 1.2 0.9
C 1.3 1.2 0.1
Br 0.5 -1.7 -2.0
H -0.8 0.3 -1.2
H -1.8 -1.2 -1.2
H -0.2 2.0 1.3
H 1.8 2.1 -0.2
H 1.8 0.3 -0.3

12
transition state, 43.2 kcal/mol above the reactant
C -0.8 -0.6 -1.1
C -0.1 -0.9 0.2
O 0.1 -1.9 0.7
O -1.0 0.3 1.2
C -0.0 1.2 1.0
C 1.2 0.6 0.5
Br 0.3 -1.2 -2.6
H -1.0 0.4 -1.3
H -1.7 -1.2 -1.2
H -0.3 2.2 1.1
H 1.8 1.3 -0.1
H 1.7 -0.1 1.1

12
product, -9.6 kcal/mol relative to the reactant
C -0.8 -0.9 -1.1
C 0.1 -0.9 0.1
O 0.2 -1.9 0.8
O -1.3 1.4 1.0
C -0.0 1.5 0.9
C 0.9 0.3 0.5
Br 0.3 -0.7 -2.7
H -1.5 -0.0 -1.1
H -1.3 -1.8 -1.2
H 0.5 2.4 1.3
H 1.4 0.7 -0.4
H 1.6 0.1 1.3

Changing bonds at start, saddle and product (Å; atoms numbered as listed): C2–O4 1.36, 1.76, 2.79; C2–C6 3.01, 2.02, 1.51


C=C[C@H]1N[C@@]1(C)S → C/C=C\NC(C)=S

16
reactant, positions in Å
C 2.0 -0.3 1.5
C 0.8 0.2 1.5
C 0.1 0.6 0.3
N 0.7 0.2 -1.0
C -0.6 -0.3 -0.6
C -1.8 0.2 -1.4
S -0.7 -2.1 -0.3
H 2.5 -0.6 2.5
H 2.6 -0.5 0.6
H 0.3 0.4 2.4
H -0.3 1.6 0.3
H 0.6 1.0 -1.7
H -1.8 1.3 -1.5
H -1.9 -0.3 -2.3
H -2.7 -0.0 -0.8
H 0.4 -2.1 0.4

16
transition state, 25.7 kcal/mol above the reactant
C 1.6 -0.8 1.4
C 0.9 0.3 1.4
C 0.3 0.8 0.2
N 0.7 0.4 -1.1
C -0.5 -0.3 -0.8
C -1.8 0.2 -1.3
S -0.3 -2.0 -0.4
H 1.9 -1.2 2.4
H 2.3 -1.0 0.6
H 0.4 0.7 2.3
H -0.3 1.7 0.3
H 0.6 1.1 -1.8
H -1.8 1.3 -1.3
H -2.0 -0.2 -2.3
H -2.6 -0.1 -0.6
H 0.7 -1.6 0.9

16
product, -25.4 kcal/mol relative to the reactant
C 1.7 -0.8 1.2
C 1.0 0.3 1.7
C 0.0 1.1 1.1
N -0.4 0.8 -0.3
C -1.0 -0.3 -0.7
C -1.4 -0.2 -2.2
S -1.4 -1.6 0.2
H 2.8 -0.8 1.5
H 1.6 -0.8 0.1
H 1.2 0.6 2.7
H -0.5 1.9 1.6
H -0.4 1.6 -0.9
H -1.4 0.8 -2.5
H -0.6 -0.8 -2.7
H -2.3 -0.7 -2.3
H 1.3 -1.7 1.6

Changing bonds at start, saddle and product (Å; atoms numbered as listed): C3–C5 1.49, 1.72, 2.48; S7–H16 1.34, 1.71, 3.02; C1–H16 2.65, 1.30, 1.09